Calculated reaction energies (gas phase, no zero-point energy; reactants and products apart; closed-shell steps only; ±0.03 eV)

reaction, reaction energy (eV)
CC(F)CC=O.CCPNC>>CCPN(C)[C@H](O)C[C@H](C)F  -0.63
CC(F)CC=O.CCPNC>>CCP(NC)OCCC(C)F  -1.43
CC(F)CC=O.CCPNC>>CCCC=O.CCP(F)NC  -1.45
CC#CC(C)=N.O[C@H]1O[C@H]1Cl>>CC(N)=C=C(C)[C@@]1(Cl)O[C@@H]1O  -0.96
CC#CC(C)=N.O[C@H]1O[C@H]1Cl>>CC(=N)/C=C(\C)O[C@H]1O[C@H]1Cl  -1.06
C=C=C(CCC)C(N)F>>C=C=C(C=N)CCC.F  +0.63
C=C=C(CCC)C(N)F>>CC#CCCC.N=CF  +0.74
C=C=C(CCC)C(N)F>>C=CC.CC#CC(N)F  +1.11
C=C=C(CCC)C(N)F>>C=C=CCCC.N=CF  +0.91
C=C=C(CCC)C(N)F>>CCCC1=CCNC1F  -1.01
COCC1(C)CCN1>>C=C(C)COC.C=N  +0.70
COCC1(C)CCN1>>CO/C=C(/C)CCN  -0.35
COCC1(C)CCN1>>COC1(C)CCNC1  -0.77
C=C(C#CBr)SN=O>>O=NCC(=S)C#CBr  +0.21
C=C(C#CBr)SN=O>>O=NC1(C#CBr)CS1  +0.17
C=C(C)C#C/C=N/C>>CC1=C=C=CN(C)C1  +1.83
C=C(C)C#C/C=N/C>>CN=C=C=C=C(C)C  +0.52
C=C(C)C#C/C=N/C>>CNC=C=C1C=C1C  +1.74
C=C(C)C#C/C=N/C>>C=NC=C=CC(=C)C  +0.05